Isomers, calculated energies in kcal/mol (gas phase, electronic energies; best shapes found)

NONC(=C=O)C1C=N1 < NONC#COC1C=N1 < NONC(=C=O)N1C=C1
0.0, 41.6 ± 0.6, 41.7 ± 0.6

C=C[SiH2]C12O[S+]1/C2=C\[CH-]N < C=C[SiH2]C#CC1C(N)S1=O < C=C[SiH2]C1=C=CC(N)SO1 < C=C[SiH2]C1=C2CC2(N)SO1
0.0, 8.3 ± 0.7, 24.8 ± 0.7, 27.2 ± 0.7

CO/C=C(\Cl)C(C)=O < COC1OC(C)=C1Cl < COC1(C)OC=C1Cl
0.0, 24.8 ± 0.6, 25.0 ± 0.6

C/N=N/C(S)C(=S)N=S < C/N=N/C([S-])C(=S)[NH+]=S < C[N+]1=NC(S)/C(=N\[S-])S1
0.0, 4.2 ± 2.1, 5.9 ± 2.1

CO[C@@]1(C)CSC[Si@H]1C < COC(C)(C=S)[SiH](C)C < C[OH+]C1(C)CSC[Si-]1C
0.0, 10.9 ± 0.6, 63.4 ± 0.6

C=C/C(O)=N/[SiH2]N < C=C/C(=N/[SiH3])ON < C=C=C(N[SiH3])ON
0.0, 72.8 ± 0.5, 100.8 ± 0.5

C/C=C(/C=N/C)CO < C=NC/C(=C/C)CO < C/C=C1\CON(C)C1 < C=NOCC(=C)CC < C=CC(=C)CN(C)O < C=CC(=C)C[NH+](C)[O-] < C/C=C1\[CH-]O[NH+](C)C1
0.0, 10.9 ± 0.6, 33.3 ± 0.6, 36.3 ± 0.6, 41.1 ± 0.6, 57.1 ± 0.6, 96.7 ± 0.6

C=CCC(=O)CC(C)(C)F < CC(C)(F)/C=C1/CCCO1 < CC(C)(F)C#CCCCO
0.0, 0.9 ± 0.7, 27.8 ± 0.7

CC(C)(C)C/[O+]=C/[Si](C)(C)C < CC(C)(C)/C=[O+]\C[Si](C)(C)C < C[C+](C)COC(C)[Si](C)(C)C
0.0, 3.1 ± 0.8, 21.2 ± 0.8

C[C@@H]1C[C@H]2CN[C@@H]1N2 < CN[C@@H]1N=CC[C@H]1C < [C-]#[N+]C(NC)C(C)C
0.0, 3.4 ± 0.6, 19.4 ± 0.6